Computed barriers and reaction energies (gas phase, no zero-point energy)

N=C1C[CH:1]=C=[N:2][CH:3]1N>>N=C1C[C@@H:1](C#[N:2])[C@@H:3]1N
broken N2–C3; formed C1–C3
Ea = 10.2 ± 2.1 kcal/mol   ΔE -35.4 ± 0.6 kcal/mol

N=C1C[CH:1]=C=[N:2][CH:3]1[NH2:4]>>N=C(C[CH2:1]C#[N:2])[CH:3]=[NH:4]
broken N2–C3, N4–H5; formed C1–H5
Ea = 10.9 ± 0.6 kcal/mol   ΔE -44.5 ± 0.6 kcal/mol